Calculated reactions, lowest barriers found (electronic energies, gas phase; reactants and products apart; closed-shell steps only; ±0.7 kcal/mol)

Start: CBC.COC(=O)OCCO
1. COC(OCCO)OB(C)C; barrier 15 kcal/mol   ΔE = -32 kcal/mol
2. COB(C)C.O=COCCO; barrier 22 kcal/mol   ΔE = -32 kcal/mol

Start: CC/C(C)=C/F.N/C=C1\CC1Br
1. CC[C@](C)(CF)[C@]1(C=N)C[C@@H]1Br; barrier 43 kcal/mol   ΔE = -30 kcal/mol

Start: COC(=O)OCCCl.O=CO
1. COC(O)(OC=O)OCCCl; barrier 35 kcal/mol   ΔE = +9 kcal/mol
2. COC=O.O=C(O)OCCCl; barrier 64 kcal/mol   ΔE = 0 kcal/mol
3. COC(=O)OC(C=O)CCl.O; barrier 78 kcal/mol   ΔE = +11 kcal/mol
4. O=C(OCCCl)OCC(O)O; barrier 83 kcal/mol   ΔE = -2 kcal/mol

Start: N=NC1(O)CN1.NC1=CC(N)C1
1. N=C1C[C@H](N)[C@@H]1NN[C@]1(O)CN1; barrier 22 kcal/mol   ΔE = -23 kcal/mol

Start: CCC(C)(C)C(C)/C=N\C
1. C/C=C/NC.CC=C(C)C; barrier 60 kcal/mol   ΔE = +22 kcal/mol
2. C/C=C/NC.C=C(C)CC; barrier 60 kcal/mol   ΔE = +23 kcal/mol
3. CCC(C)(C)C(C)[C]NC; barrier 81 kcal/mol   ΔE = +32 kcal/mol
4. C=C(C)CC.CC/C=N\C; barrier 99 kcal/mol   ΔE = +22 kcal/mol

Start: C=C1NC=C=CS1
1. C#CC=S.C=C=N; barrier 48 kcal/mol   ΔE = +26 kcal/mol
2. C#CC1CC(=N)S1; barrier 51 kcal/mol   ΔE = -12 kcal/mol
3. CC1=NC=C=CS1; barrier 55 kcal/mol   ΔE = -9 kcal/mol
4. C#C/C=N\C(=C)S; barrier 65 kcal/mol   ΔE = +1 kcal/mol
5. C=C1N=CC=CS1; barrier 78 kcal/mol   ΔE = -41 kcal/mol